Addition, calculated barrier and reaction energy (gas phase, no zero-point energy; relative to separate molecules; closed-shell steps only; from a machine-learned potential)

(barrier, reaction energy; kcal/mol)
COCC#N.NO → COCC(=N)ON: 51.0 ± 0.5, -13.9 ± 0.5
C=CC=C.COC(=O)CC#N → C=CCCN=C=CC(=O)OC: 43.5 ± 0.8, 2.7 ± 0.8
C#N.N#CCO → C=NN=C=CO: 60.3 ± 0.4, 43.4 ± 0.4
CCC/N=C\Cl.CPCC1=CC1 → CCCN(CCl)C1C=C1CPC: 41.3 ± 0.8, -17.6 ± 0.8
CC#N.CCO → CC(=N)CCO: 94.9 ± 0.5, -8.6 ± 0.4
C=CC=C.N#CC[SiH3] → C=C=CC/N=C/C[SiH3]: 58.1 ± 0.6, 15.2 ± 0.6
Cc1ccc(CC#N)cc1.Cl → Cc1ccc(C/C=N/Cl)cc1: 75.2 ± 2.1, 22.1 ± 0.8
CS(=O)(=O)CC#N.[SiH4] → C[SH](=O)(CC#N)O[SiH3]: 43.5 ± 0.6, 18.0 ± 0.6
CN(C)CC#N.P → CN(C)CC(=N)P: 52.3 ± 0.5, -6.1 ± 0.5
C=CCCC#N.N → N#CCCCCN: 51.7 ± 0.5, -15.1 ± 0.5
C1=CCC=C1.CC#N → C/C=N/C1C=CC=C1: 48.3 ± 0.6, 4.6 ± 0.6
C=C(C)CC#N.c1ccoc1 → C=C(C)CC(=N)C1C=C=CO1: 92.4 ± 0.8, 63.5 ± 0.8
C=CC(=C)OC.N#CCC(F)F → C/C=C(/CN=C=CC(F)F)OC: 74.0 ± 2.2, 10.2 ± 0.8
N#CCc1ccc(F)cc1.NN → N=C(Cc1ccc(F)cc1)NN: 55.5 ± 0.8, -17.1 ± 0.8
C=CC=C.N#CCCF → C=CC(C)N=C=CCF: 43.3 ± 0.6, 7.5 ± 0.6
N#CCCCl.Oc1ccccc1 → O=C1C=CC=CC1/N=C/CCCl: 54.4 ± 0.8, 20.3 ± 0.8
C=CN(C)C.N#CCC=O → CC(C(=O)CC#N)N(C)C: 56.6 ± 0.8, -27.7 ± 0.7
C1=C2SN2N1.CCC(=O)C#N → CCC(O)(C#N)N1C=C2SN21: 38.6 ± 0.8, -12.9 ± 0.8
C#CCCC#N.CP(C)C → C=C(CCC#N)CP(C)C: 77.5 ± 0.7, -37.1 ± 0.7
N#CCC(=O)O.S → N#CCC(O)(O)S: 41.2 ± 0.5, 2.7 ± 0.5
C=P.N#CCCl → PCN=C=CCl: 35.9 ± 0.4, 6.6 ± 0.4
C=CC(=C)OC.N#CCCN → C=C=C(CC(=N)CCN)OC: 48.1 ± 0.8, 11.6 ± 0.8
C=CC(=C)C.CC#N → C=CC(=C)CC(C)=N: 37.5 ± 0.6, -4.0 ± 0.6
C#CCCC#N.[SiH4] → C#CCC/C=N/[SiH3]: 52.0 ± 0.5, -19.3 ± 0.5
C#N.CS(=O)CC#N → CS(=O)C=C=NC=N: 44.2 ± 0.6, 16.9 ± 0.6